Computed reactions and barriers (gas phase, no zero-point energy; reactants and products apart; ±0.8 kcal/mol)

reactant: C[C:2](SN)=[O:3].O=C[PH:1]C1CS1
product: C[C@:2](SN)([P:1](C=O)[C@@H]1CS1)[OH:3]
bonds: broken P1–H4; formed P1–C2, H4–O3
barrier: 37 kcal/mol
reaction energy: -9 kcal/mol

reactant: C1SC1P[CH:2]=[O:1].NSC([CH3:3])=[O:4]
product: NSC(=[CH2:3])[O:4][C@@H:2](P[C@H]1CS1)[OH:1]
bonds: broken C3–H5; formed O1–H5, C2–O4
barrier: 40 kcal/mol
reaction energy: +10 kcal/mol

reactant: CC(=O)S[NH2:3].O=[CH:1][PH:2]C1CS1
product: C1SC1[PH2:2].CC(=O)S[NH:3][CH:1]=O
bonds: broken C1–P2, N3–H4; formed C1–N3, P2–H4
barrier: 44 kcal/mol
reaction energy: -8 kcal/mol

reactant: C[C:2](=O)[S:3]N.O=C[PH:1]C1CS1
product: C[C:2](=O)[P:1](C=O)C1CS1.N[SH:3]
bonds: broken P1–H4, C2–S3; formed P1–C2, H4–S3
barrier: 49 kcal/mol
reaction energy: +7 kcal/mol

reactant: C[C:2](SN)=[O:3].O=C[PH:1]C1CS1
product: C[C@H:2](SN)[O:3][P:1](C=O)[C@@H]1CS1
bonds: broken P1–H4; formed P1–O3, H4–C2
barrier: 55 kcal/mol
reaction energy: -13 kcal/mol

reactant: C[C:2](SN)=[O:3].O=C[PH:1]C1CS1
product: C[C@@H:2](SN)[O:3][P:1](C=O)[C@@H]1CS1
bonds: broken P1–H4; formed P1–O3, H4–C2
barrier: 61 kcal/mol
reaction energy: -15 kcal/mol